Calculated reactions (gas phase, no zero-point energy; closed-shell steps only)

product, barrier (kcal/mol)

From CCC(O)CS
CC/C=C/S.O	68.6 ± 0.4  (loss of water)
C=C(O)CC.S	78.4 ± 2.1  (loss of hydrogen sulfide)
CCCC=O.S	79.7 ± 0.4  (loss of hydrogen sulfide)
C=S.CCCO	80.7 ± 0.5
CCC(=O)CS.[H][H]	90.3 ± 0.4  (loss of hydrogen)
CCC=O.CS	91.0 ± 0.4  (loss of methanethiol)
CC.O=CCS	92.5 ± 0.4  (loss of ethane)
C.OC1CSC1	97.8 ± 2.1  (loss of methane)